Loss of hydrogen chloride, calculated (electronic energies, gas phase; relative to the pair in contact; closed-shell steps only; machine-learned potential, ±0.6 kcal/mol)

(barrier; kcal/mol)
COC(=O)OCCO.[Cl-] | C=CO.COC(=O)[O-].Cl | 43.2
COC(=O)OCC(C)C.[Cl-] | C=C(C)C.COC(=O)[O-].Cl | 33.8
COC(=O)OCCN.[Cl-] | C=CN.COC(=O)[O-].Cl | 38.2
CCCOC(=O)OC.[Cl-] | C=CC.COC(=O)[O-].Cl | 36.3
CCOC(=O)OC.[Cl-] | CC=O.CO[C-]=O.Cl | 91.8